Computed barriers for different R in [R]CC(O)c1ccc(N)cc1 (loss of ethane) (gas phase, electronic energies; products apart; closed-shell steps only; lowest routes found; ±0.9 kcal/mol)

R = methyl: CCC(O)c1ccc(N)cc1 → CC.Nc1ccc(C=O)cc1

| R | barrier (kcal/mol) | reaction energy (kcal/mol) |
|---|---|---|
| methyl | 88.5 | 9.2 |
| allyl | 94.7 | 9.1 |
| propargyl | 90.2 | 9.9 |
| 2-thienyl | 86.1 | 10.0 |
| H | 88.0 | 6.7 |